Easiest reactions found, calculated (electronic energies, gas phase; reactants and products apart; closed-shell steps only)

# CNO/C=C/CCSC

| product | barrier (kJ/mol) | reaction energy (kJ/mol) |
|---|---|---|
| C=N.CSCCCC=O | 123 ± 3 | -111 ± 3 |
| CNC(C=O)CCSC | 151 ± 9 | -175 ± 3 |
| CN.CSCCC=C=O | 302 ± 3 | -103 ± 3 |

---

# NCCCBS

| product | barrier (kJ/mol) | reaction energy (kJ/mol) |
|---|---|---|
| C=CCBS.N | 289 ± 2 | +57 ± 2 |

---

# C=C(N)C(C)F.C=C/C(N)=C\C

| product | barrier (kJ/mol) | reaction energy (kJ/mol) |
|---|---|---|
| C/C=C(/N)CCCC(=N)C(C)F | 125 ± 4 | -97 ± 4 |
| C=CC(N)(CC)C/C(N)=C(/C)F | 177 ± 4 | -71 ± 4 |
| C=C(N)C(F)CC/C=C(/N)CC | 244 ± 4 | -82 ± 4 |

---

# C=C=C(C)C/C(N)=C\C

| product | barrier (kJ/mol) | reaction energy (kJ/mol) |
|---|---|---|
| C=C[C@@]1(C)C[C@@]1(N)C=C | 166 ± 3 | +1 ± 3 |
| C=C1CC(N)(CC)C1=C | 245 ± 3 | -17 ± 3 |